Computed reactions, easiest found (gas phase, electronic energies; reactants and products apart; closed-shell steps only; machine-learned potential)

reaction, barrier, reaction energy (kJ/mol)
CC1CC=C(Cl)N=N1 -> C=C/C(Cl)=N\N=C\C | 157 ± 2 | 8 ± 2
CC1CC=C(Cl)N=N1 -> CC1=NN=C(Cl)CC1 | 163 ± 3 | -59 ± 2
CC1CC=C(Cl)N=N1 -> CC1C=CC(Cl)=NN1 | 169 ± 3 | -43 ± 2
CC1CC=C(Cl)N=N1 -> C=C/C(Cl)=N\N=C/C | 172 ± 2 | 15 ± 2
CC1CC=C(Cl)N=N1 -> CC1=NN2[C@@H](Cl)[C@@H]2C1 | 225 ± 2 | 14 ± 2
CC1CC=C(Cl)N=N1 -> C[C@@H]1[C@H]2CC(Cl)=NN12 | 232 ± 2 | 15 ± 2
CC1CC=C(Cl)N=N1 -> CC1CC=NN=C1Cl | 248 ± 2 | -40 ± 2
CC1CC=C(Cl)N=N1 -> ClC1=NN2CC2CC1 | 269 ± 2 | 44 ± 2
O=CC1CPC1.PC1=NCC1 -> C1CC(POCC2CPC2)=N1 | 242 ± 3 | -96 ± 3
O=CC1CPC1.PC1=NCC1 -> O=CC1CP(N2CCC2P)C1 | 269 ± 3 | -115 ± 3
CO[C@@]1(C)OC[C@@]1(C)N -> C=O.CO/C(C)=C(/C)N | 233 ± 3 | 80 ± 3
CO[C@@]1(C)OC[C@@]1(C)N -> C=C(C)N.COC(C)=O | 262 ± 3 | -56 ± 3
CO[C@@]1(C)OC[C@@]1(C)N -> C=C1OCC1(C)N.CO | 269 ± 3 | 106 ± 3
CO[C@@]1(C)OC[C@@]1(C)N -> COCC(C)(N)C(C)=O | 298 ± 3 | -54 ± 3
CO[C@@]1(C)OC[C@@]1(C)N -> CO.C[C]OCC(C)=N | 325 ± 3 | 293 ± 3
CO[C@@]1(C)OC[C@@]1(C)N -> COC(C)(OC)C(C)=N | 399 ± 3 | -3 ± 3
C=NC1(S)NO1.C[C@@]1(P)N[C@@H]1N -> CN(P[C@]1(C)N[C@@H]1N)[C@@]1(S)NO1 | 242 ± 4 | -115 ± 4
C#CC(F)N=C.FC1C2=C1ON=C2 -> C=NC(F)=C=C[C@@]12C=NO[C@@H]1[C@@H]2F | 54 ± 4 | -274 ± 4
CC(=O)/[NH+]=C/C[SiH3] -> C=C/[NH+]=C(/C)O[SiH3] | 105 ± 2 | -83 ± 2
CC(=O)/[NH+]=C/C[SiH3] -> CC(=O)[NH+]1CC[SiH2]1 | 156 ± 2 | -26 ± 2
CC(=O)/[NH+]=C/C[SiH3] -> CC(=[OH+])/N=C/C[SiH3] | 172 ± 2 | 45 ± 2
CC(=O)/[NH+]=C/C[SiH3] -> C=C(O)/[NH+]=C/C[SiH3] | 317 ± 2 | 46 ± 2
N[C@@H]1[C@@H]2ON12 -> N/C=N/C=O | 47 ± 2 | -367 ± 2
C=C(C)/C(F)=C1\CC1(C)O -> CC1=C(F)/C(=C(\C)O)CC1 | 159 ± 9 | -166 ± 3
CCC(OCO)=C(C)C -> C=O.CCC(=O)C(C)C | 140 ± 2 | 10 ± 2
CCC(OCO)=C(C)C -> C=O.CCC(O)=C(C)C | 195 ± 2 | 59 ± 2
C=C(C)/N=C(/S)Cl -> C=C(C)N=C=S.Cl | 113 ± 2 | -16 ± 2
C=C(C)/N=C(/S)Cl -> C=C(C)NC(=S)Cl | 129 ± 2 | -30 ± 2
C=C(C)/N=C(/S)Cl -> CC1=NC(S)(Cl)C1 | 189 ± 2 | 26 ± 2
C=C(C)/N=C(/S)Cl -> SCl.[C-]#[N+]C(=C)C | 323 ± 2 | 133 ± 2
C/C(O)=C/C1CS1 -> CC(=O)/C=C\CS | 70 ± 2 | -18 ± 2
C/C(O)=C/C1CS1 -> C/C(O)=C/CC=S | 207 ± 2 | 12 ± 2
C/C(O)=C/C1CS1 -> C=C(O)/C=C\CS | 215 ± 2 | 29 ± 2
C/C(O)=C/C1CS1 -> C=C(O)/C=C/CS | 237 ± 2 | 19 ± 2
C/C(O)=C/C1CS1 -> C=C(S)/C=C(/C)O | 244 ± 9 | 1 ± 2
N#C/[O+]=C1/[B-]23CCC2C13Cl -> N#COC1=BCCC=C1Cl | 199 ± 9 | 24 ± 3
N#C/[O+]=C1/[B-]23CCC2C13Cl -> N#CC1(Cl)C2CC[B-]21C#[O+] | 279 ± 3 | -194 ± 3
N#C/[O+]=C1/[B-]23CCC2C13Cl -> N#COC1=C(Cl)CC2CB12 | 284 ± 3 | -18 ± 3